Calculated barriers (gas phase, electronic energies; relative to separate molecules; from a machine-learned potential, ±0.1 eV)

reaction, barrier (eV)
OC/C=C/NO.PC1=C(Cl)P(S)N1 -> OC[C@H](/C=N\O)[C@]1(P)NP(S)[C@H]1Cl | 1.51